Calculated relative energies of isomers, kcal/mol (electronic energies, gas phase; best shapes found; ±0.6 kcal/mol)

C=C([C@H](C)N)[C@@H](Cl)OC=O < C/C(=C\C(=O)OCl)C(C)N < C=C([C@H](C)N)[C@@H]1O[C@H]1OCl
0, 26, 67

---

C[C@@H]1C=CC[C@@H](Br)O1 < C=C/C=C\CC(O)Br < CC(O)/C=C\C=C\Br
0, 11, 15